Calculated reaction energies (gas phase, electronic energies; products apart; ±3 kJ/mol)

**CC[C@@](C)(Cl)[C@@](C)(Br)OC**
→ Br.C=C(OC)C(C)(Cl)CC: ΔE = 78 kJ/mol  (loss of hydrogen bromide)
→ C=C(CC)C(C)(Br)OC.Cl: ΔE = 79 kJ/mol  (loss of hydrogen chloride)
→ CBr.CCC(C)(Cl)C(C)=O: ΔE = 5 kJ/mol  (loss of bromomethane)
→ C=C(Br)C(C)(Cl)CC.CO: ΔE = 88 kJ/mol  (loss of methanol)